Substituent effects on [R]CC(=N)N, calculated (gas phase, electronic energies; products apart; closed-shell steps only; lowest routes found)

R = 4-methoxyphenyl: COc1ccc(CC(=N)N)cc1 → COc1ccc(C)cc1.N=C=N

R,barrier / eV,reaction energy / eV
isopropenyl,2.66 ± 0.02,0.96 ± 0.02
vinyl,2.74 ± 0.02,0.96 ± 0.02
cyano,3.79 ± 0.02,0.82 ± 0.02
trifluoromethyl,3.91 ± 0.02,0.79 ± 0.02
4-pyridyl,4.08 ± 0.03,0.93 ± 0.03
2-thienyl,4.09 ± 0.03,0.96 ± 0.03
4-(trifluoromethyl)phenyl,4.09 ± 0.04,0.94 ± 0.04
phenyl,4.10 ± 0.03,0.98 ± 0.03
trimethylsilyl,4.10 ± 0.02,0.98 ± 0.02
dimethylphosphino,4.12 ± 0.02,0.99 ± 0.02
difluoromethyl,4.13 ± 0.02,0.87 ± 0.02
2-furyl,4.17 ± 0.03,0.93 ± 0.03
allyl,4.18 ± 0.02,0.93 ± 0.02
ethyl,4.19 ± 0.02,0.96 ± 0.02
4-chlorophenyl,4.19 ± 0.03,0.96 ± 0.03
methyl,4.19 ± 0.02,0.93 ± 0.02
chloro,4.19 ± 0.02,0.94 ± 0.02
cyclobutyl,4.19 ± 0.03,0.96 ± 0.02
methylthio,4.20 ± 0.02,1.05 ± 0.02
chloromethyl,4.21 ± 0.02,0.91 ± 0.02
benzyl,4.21 ± 0.03,0.99 ± 0.03
H,4.22 ± 0.01,0.87 ± 0.01
acetamido,4.22 ± 0.02,1.10 ± 0.02
isopropyl,4.24 ± 0.02,0.96 ± 0.02
cyclopropyl,4.25 ± 0.02,0.98 ± 0.02
fluoromethyl,4.25 ± 0.02,0.93 ± 0.02
amino,4.27 ± 0.02,1.08 ± 0.02
acetoxy,4.28 ± 0.02,0.98 ± 0.02
tert-butyl,4.32 ± 0.02,0.91 ± 0.02
2-oxopropyl,4.32 ± 0.02,1.02 ± 0.02
2-hydroxyethyl,4.34 ± 0.02,1.05 ± 0.02
methoxy,4.35 ± 0.02,1.05 ± 0.02
aminomethyl,4.35 ± 0.02,1.03 ± 0.02
4-methoxyphenyl,4.37 ± 0.04,1.00 ± 0.04
oxiranyl,4.39 ± 0.02,1.00 ± 0.02
hydroxymethyl,4.39 ± 0.02,1.09 ± 0.02
carboxymethyl,4.41 ± 0.02,0.99 ± 0.02
4-fluorophenyl,4.43 ± 0.03,0.96 ± 0.03
dihydroxyboryl,4.44 ± 0.02,1.28 ± 0.02
dimethylamino,4.55 ± 0.02,1.08 ± 0.02